Calculated reactions (gas phase, no zero-point energy; closed-shell steps only)

reaction, barrier (kcal/mol)
OC12CC1=CNS2 -> OC1=C(/C=[NH+]\[S-])C1 | 16 ± 1
OC12CC1=CNS2 -> N=C[C@]12C[C@@]1(O)S2 | 21 ± 1
OC12CC1=CNS2 -> O=C1CC=CNS1 | 38 ± 1
CS[C@H]1S[C@]1(C)O -> CSC(S)C(C)=O | 27 ± 1
CS[C@H]1S[C@]1(C)O -> CSC(C)(O)C=S | 30 ± 1
CS[C@H]1S[C@]1(C)O -> C=C(O)C(S)SC | 48 ± 1
CC1(CN)C=NCN/C1=C/N -> C[C@]1(CN)[C@@H]2N=CN[C@@]21CN | 67 ± 1
CC1(CN)C=NCN/C1=C/N -> C[C@]1(CN)[C@H]2N=CN[C@]21CN | 69 ± 1
CC1(CN)C=NCN/C1=C/N -> C=NCC(C)(CN)C(=N)C=N | 78 ± 1
C=C=C(C)N=C1CC1 -> C=C1C(C)=NC12CC2 | 28 ± 1
C=C=C(C)N=C1CC1 -> C=C1CC(=C)C(C)=N1 | 31 ± 1
C=C=C(C)N=C1CC1 -> C#C/C(C)=N\C1CC1 | 37 ± 1
C=C=C(C)N=C1CC1 -> C=C/C(C)=N\C1=CC1 | 42 ± 1
CC1=CCCC1(O)O -> CC1=CCCC1=O.O | 42 ± 1
CC1=CCCC1(O)O -> CC1=C(O)CC=C1.O | 61 ± 1
CC1=CCCC1(O)O -> CC1=CCC=C1O.O | 63 ± 1
CC1=CCCC1(O)O -> CC/C=C(/C)C(=O)O | 75 ± 1
CC1=CCCC1(O)O -> C/C=C/CCC(=O)O | 79 ± 1
CC[C@H](C)[C@H](N)SCS -> CCC(C)C=N.SCS | 41 ± 1
CC[C@H](C)[C@H](N)SCS -> C=S.CC[C@H](C)[C@H](N)S | 42 ± 1
CC[C@H](C)[C@H](N)SCS -> CC/C(C)=C\N.SCS | 46 ± 1
CC[C@H](C)[C@H](N)SCS -> CC[C@H](C)[C@@H]([S-])[NH2+]CS | 67 ± 1
C[C+](C)CS(C)=O -> C=C(C)C[S+](C)O | 0 ± 1
C[C+](C)CS(C)=O -> C[S+]1CC(C)(C)O1 | 8 ± 1
C[C+](C)CS(C)=O -> CC(C)=C[S+](C)O | 26 ± 1
C[C+](C)CS(C)=O -> CC(C)C1O[S+]1C | 30 ± 1
BCO[C@H]1C(=C)C[C@H]1[SiH3] -> BC=O.CC1=CC([SiH3])C1 | 43 ± 1
BCO[C@H]1C(=C)C[C@H]1[SiH3] -> BCOC(C=[SiH2])C(=C)C | 60 ± 2
BCO[C@H]1C(=C)C[C@H]1[SiH3] -> BCO/C=C(C)/C=C\[SiH3] | 74 ± 1